Calculated reactions (electronic energies, gas phase; relative to separate molecules; closed-shell steps only)

**CCC(=N/C)/N=C/[SiH3]**
  C=N/C(CC)=N\C[SiH3]   activation energy 29.5 ± 0.6 kcal/mol
  CC=C=NC.N=C[SiH3]   activation energy 76.9 ± 0.6 kcal/mol

---

**C=CCC(=C)C(C)CN**
  C=CC/C(C)=C/C.C=N   activation energy 50.8 ± 0.6 kcal/mol
  C=C1C[C@@H](C)NC[C@@H]1C   activation energy 52.6 ± 0.6 kcal/mol
  CC(CN)=C1CCCC1   activation energy 65.9 ± 2.1 kcal/mol
  C[C@@H](CN)[C@@H]1C=CCC1   activation energy 69.4 ± 0.6 kcal/mol
  C=C(C(C)CN)C1CC1   activation energy 76.6 ± 2.1 kcal/mol
  C=C(/C=C/C)C(C)CN   activation energy 80.0 ± 0.6 kcal/mol
  C=CCC(=C)CC.C=N   activation energy 101.9 ± 0.6 kcal/mol

---

**CC(=O)O[B-](O)(O)C1=CC(=O)OC1=O**
  CC(=O)OC1(B(O)O)C=C([O-])OC1=O   activation energy 35.4 ± 1.0 kcal/mol
  CO[B-](O)(O)C1=CC(=O)OC1=O.[C-]#[O+]   activation energy 112.3 ± 1.1 kcal/mol

---

**C=CC#CCCl**
  C=C=C(Cl)C=C   activation energy 57.2 ± 0.5 kcal/mol
  CC=C=C=CCl   activation energy 69.8 ± 0.4 kcal/mol
  C=CC1=CC1Cl   activation energy 74.4 ± 0.4 kcal/mol

---

**C/N=C(\C#CN)N(C)C**
  C=NC(=C=CN)N(C)C   activation energy 34.9 ± 0.7 kcal/mol
  C[N-]C(=C=C=N)[NH+](C)C   activation energy 46.3 ± 0.6 kcal/mol

---

**CC1(F)NCCON1S**
  CC1=NCCON1S.F   activation energy 33.2 ± 0.7 kcal/mol
  CC(F)(N=S)NCCO   activation energy 44.5 ± 0.6 kcal/mol
  C=CNC(C)(F)N(O)S   activation energy 86.3 ± 0.6 kcal/mol

---

**C[C@@]12C=NS[C@]1(Cl)C2**
  CC1=CN=S=C(Cl)C1   activation energy 16.5 ± 0.6 kcal/mol
  C[C@@]12C[C@@H]1N=[S+][C-]2Cl   activation energy 51.9 ± 2.1 kcal/mol
  CC1=C(Cl)CSN=C1   activation energy 52.3 ± 2.1 kcal/mol
  [C-]#[N+]S[C@]1(Cl)C[C@H]1C   activation energy 85.0 ± 0.6 kcal/mol

---

**C=C1NCNC1F**
  C=C1C=NCN1.F   activation energy 37.4 ± 0.5 kcal/mol
  FCC1=CNCN1   activation energy 53.9 ± 0.5 kcal/mol
  C=NC(=C)C(N)F   activation energy 65.4 ± 0.5 kcal/mol
  C=NC(F)C(=C)N   activation energy 67.0 ± 0.5 kcal/mol
  C=NC(F)C(C)=N   activation energy 68.6 ± 0.5 kcal/mol
  CC1(F)C=NCN1   activation energy 88.8 ± 0.5 kcal/mol
  CC1=C(F)NCN1   activation energy 94.2 ± 0.5 kcal/mol

---

**NCC1=CC1=O.S=C1OC=CN1Cl**
  NCC1=C2O[C@@H]3[C@@H](OC(=S)N3Cl)[C@@H]12   activation energy 25.2 ± 0.9 kcal/mol
  NC[C@@]1(C=C=O)[C@H]2OC(=S)N(Cl)[C@H]21   activation energy 30.7 ± 0.9 kcal/mol
  NC[C@@]12C=C1O[C@@H]1[C@H]2OC(=S)N1Cl   activation energy 30.7 ± 0.9 kcal/mol
  O=C1C=C1CNC1(S)OC=CN1Cl   activation energy 31.7 ± 0.9 kcal/mol
  NCC1=C(O)C1c1coc(=S)n1Cl   activation energy 52.6 ± 0.9 kcal/mol
  NCC1(c2coc(=S)n2Cl)C=C1O   activation energy 53.1 ± 0.9 kcal/mol

---

**CC(C)N(C)CF**
  C=CC.CNCF   activation energy 75.8 ± 0.5 kcal/mol
  C=NC(C)C.CF   activation energy 96.1 ± 0.5 kcal/mol
  CCCN(C)CF   activation energy 114.7 ± 0.5 kcal/mol

---

**C=C(C)C(O)/N=C(/C)NC**
  C=C(C)C=O.CNC(C)=N   activation energy 36.3 ± 0.7 kcal/mol
  C/N=C(/C)N1C(O)C1(C)C   activation energy 49.9 ± 0.7 kcal/mol
  C=C(C)/C=N/C(C)=N\C.O   activation energy 53.7 ± 0.7 kcal/mol
  C/N=C(C)\N=C\O.C=CC   activation energy 66.9 ± 0.7 kcal/mol
  CN[C@@]1(C)C[C@H](C)C(O)=N1   activation energy 67.1 ± 0.7 kcal/mol

---

**CC#CPCC.N#C/C=C/Cl**
  CC#CP(CC)C(=N)/C=C/Cl   activation energy 73.8 ± 0.8 kcal/mol
  CCP/C(C)=C/C(Cl)=C\C#N   activation energy 80.8 ± 2.1 kcal/mol